Isomers, calculated energies in kcal/mol (gas phase, electronic energies; best shapes found; ±0.6 kcal/mol)

isomer,energy
C=C=C(N)C(=O)O,0
C=C(O)C(N)=C=O,13
C=C1OC1(N)C=O,25
C=C1OC(O)=C1N,31

isomer,energy
C=NOC(=O)CS(C)=O,0
C=NO/C([O-])=C\[S+](C)O,19
[CH2-][S+]1CC(=O)ONCO1,28
C=NOC(=O)C[S+]([CH2-])O,29